Loss of acetic acid: 10 computed examples (gas phase, electronic energies; products apart; closed-shell steps only)

(barrier, reaction energy; kJ/mol)
CC(=O)OC(O)/C=C/C=O | CC(=O)O.O=C/C=C/C=O | 94 ± 2 | +44 ± 2
CCCC(C)(O)OC(C)=O | CC(=O)O.CCCC(C)=O | 77 ± 2 | +39 ± 2
CC(=O)OC(O)/C=C\C(=O)OC(F)(F)F | CC(=O)O.O=C/C=C\C(=O)OC(F)(F)F | 102 ± 4 | +53 ± 4
CC(=O)OC(O)/C=C/C(=O)B(O)O | CC(=O)O.O=C(C=C=CO)B(O)O | 247 ± 4 | +151 ± 4
CC(=O)OC(O)/C=C/C(=O)c1ccncc1 | CC(=O)O.O=C/C=C/C(=O)c1ccncc1 | 99 ± 5 | +50 ± 5
CC(=O)OC(O)/C=C/C=O | CC(=O)O.O=CC=C=CO | 237 ± 2 | +139 ± 2
CC(=O)OC(O)/C=C/C(=O)P(C)C | CC(=O)O.CP(C)C(=O)/C=C/C=O | 86 ± 4 | +52 ± 4
CC(=O)OC(=O)/C=C/CO | CC(=O)O.O=C=C=CCO | 195 ± 2 | +160 ± 2
CC(=O)OC(O)/C=C/C(=O)B(O)O | CC(=O)O.O=C/C=C/C(=O)B(O)O | 91 ± 4 | +53 ± 4
C=C(O)O/N=C/OC | CC(=O)O.COC#N | 94 ± 2 | -184 ± 2